[1,4] shift of a group, calculated (gas phase, electronic energies; closed-shell steps only; machine-learned potential, ±3 kJ/mol)

reaction energy, barrier in kJ/mol
CS[Si@]1(C)OCOC[C@@]1(N)Cl | C[NH2+][C@@]1(Cl)COCO[Si@@]1(C)[S-] | 49 | 287
O=C1SC[BH-]1[NH+]1CSS1 | C1OC2=[S+]C[BH-]2NSS1 | -35 | 165
CO/C(N)=N\N=C(\N)O | C[N+](/N=C(/N)[O-])=C(\N)O | -32 | 226
CC(=O)OC(C)CN(C)C | CC(=O)[N+](C)(C)CC(C)[O-] | 236 | 244